[1,3] hydrogen shift: 10 computed examples (electronic energies, gas phase; closed-shell steps only; from a machine-learned potential, ±0.6 kcal/mol)

barrier in kcal/mol
CCN(N)C1(O)CC1>>CC[NH+](N)C1([O-])CC1  43
CC/C(N)=N\CCF>>CCC(=N)NCCF  45
CS(=O)N1CC1c1ccc(N)cc1>>[CH2-][S+](O)N1CC1c1ccc(N)cc1  54
C=C(P)C(=C)ON>>C=C(ON)C(C)=P  65
CC(=O)NC1CN1Br>>C=C(O)NC1CN1Br  68
C=CC1CN1P(C)C>>C=[C-]C1C[NH+]1P(C)C  69
CC(=O)N1CC1>>C=C(O)N1CC1  70
CC(=O)CC1CN1CC(C)=O>>C=C(O)CN1CC1CC(C)=O  70
CC(=O)CC1CN1CC(C)=O>>CC(=O)CC1CN1/C=C(\C)O  71
CC(=S)CC(=C(C)C)C(O)O>>CC(=S)/C=C(/C(C)C)C(O)O  80